Isomers, calculated energies in kcal/mol (gas phase, no zero-point energy; best shapes found; ±0.6 kcal/mol)

isomer,energy
CC/C(=C/N)CC/C=N\O,0.0
CC/C(=C\N)CC/C=N\O,1.1
C=CN(O)C(N)C(=C)CC,16.2

isomer,energy
C=C(N)C(N)O,0.0
C[C@@]1(N)O[C@@H]1N,9.1
C[C@@]1(N)N[C@@H]1O,13.1

isomer,energy
C=NC(=O)C/C=C\N,0.0
CN1NC=CCC1=O,4.6
CN1NC=CC=C1O,23.2
CN1N2C=CCC12O,34.4
C[NH+]1NC=CC=C1[O-],35.1

isomer,energy
[O-]/C=C/c1ccncc1,0.0
OC=C=C1C=C[N-]C=C1,39.0
O/[C-]=C/c1ccncc1,42.4
O/C=C/C1=C=C[N-]C=C1,54.5